Partners for [SiH3]C1=CC1: lowest computed barriers found (gas phase, electronic energies; reactants and products apart)

barrier and reaction energy in kcal/mol
dimethylborane → CB(C)[C@@H]1C[C@H]1[SiH3]   -1.6 ± 0.5   -59.7 ± 0.5
hydrogen chloride → [SiH3]C1(Cl)CC1   33.0 ± 0.4   -37.7 ± 0.3
2-methoxybutadiene → COC1=CC[C@@]2([SiH3])C[C@H]2C1   14.2 ± 0.7   -65.1 ± 0.7
vinyl alcohol → O=CC[C@@H]1C[C@H]1[SiH3]   16.0 ± 0.5   -53.5 ± 0.5
methanethiol → CSC1([SiH3])CC1   35.9 ± 0.5   -45.8 ± 0.4
hydroxyborane → OBC1([SiH3])CC1   4.5 ± 0.4   -59.9 ± 0.4
silane → C=CC([SiH3])[SiH3]   41.6 ± 0.6   -59.0 ± 0.3
performic acid → O=CO.[SiH3][C@@]12C[C@@H]1O2   16.5 ± 0.6   -47.7 ± 0.6
borane → B/C=C(\C)[SiH3]   8.7 ± 0.4   -64.6 ± 0.4
trimethylamine → C/C=[C-]\[SiH2][N+](C)(C)C   44.7 ± 2.1   -15.9 ± 0.6